[1,3] hydrogen shift, calculated reaction energy (gas phase, electronic energies; closed-shell steps only; machine-learned potential, ±0.6 kcal/mol)

reaction energy in kcal/mol
C=C(S)N(C)/C=C/N → C=C([S-])[NH+](C)/C=C/N: +17
C=C1NC=CC1CF → [CH-]=C1[NH2+]C=CC1CF: +72
O=CC(O)CN=O → O=CC(O)/C=N\O: -17
CCC(F)(Cl)C(C)=O → C=C(O)C(F)(Cl)CC: +12
CCCCC(=N)N → CCC/C=C(/[NH-])[NH3+]: +55
C=C(F)/C(O)=N\C(O)SC → C=C(F)C(=O)NC(O)SC: -16
CCC12C=C(C)N(C1)N=C2C → C=C1NN2CC1(CC)C=C2C: +6
CC(=O)C(C)(O)C(F)=C=NO → CC(=O)C(C)(O)/C(F)=C/N=O: -7
NCC(N)C(=S)S → NCC(N)=C(S)S: +3
C#CC(CC)C(=O)Br → C#C/C(CC)=C(/O)Br: +13
NC1OC=C(O)O1 → NC1OCC(=O)O1: -30
CCCC(C)C(=O)NC → CCCC(C)/C(O)=N\C: +14
C=COC(S)=C=CC → C=COC(=S)/C=C/C: -32
CC1=NCC=NN1C → C=C1NCC=NN1C: +14
C/C(O)=N/CNC(S)CF → C=C(O)NCNC(S)CF: +14